Isomers by computed energy, kcal/mol (electronic energies, gas phase; best shapes found; machine-learned potential)

| isomer | energy |
|---|---|
| COP(=O)(O)OCC(C)C | 0.0 |
| COP1(O)(O)CC(C)CO1 | 24.2 ± 0.7 |
| C[OH+]P(=O)([O-])OCC(C)C | 30.7 ± 0.7 |
| COP1(O)(O)OC1C(C)C | 46.9 ± 0.7 |
| CC(C)COP1(O)(O)CO1 | 48.6 ± 0.7 |

---

| isomer | energy |
|---|---|
| C#CC(C)(F)C(C)=C=S | 0.0 |
| C#CC(C)(F)C#CSC | 18.5 ± 0.6 |
| CSC#CC1(C)C=C1F | 38.1 ± 0.6 |
| C#CC(C)(F)/C=[C-]/[S+]=C | 52.4 ± 0.7 |

---

| isomer | energy |
|---|---|
| NC1CC(F)=NCN1P | 0.0 |
| C=NC(F)C/C(N)=N/P | 6.2 ± 0.6 |
| N[C@@H]1C[C@]2(F)NCN1P2 | 8.2 ± 0.6 |
| C=NC(N)(F)C/C=N/P | 15.1 ± 0.6 |
| NC1C=C(F)[N-]C[NH+]1P | 38.8 ± 0.6 |

---

| isomer | energy |
|---|---|
| CCC1=CC(C)CN=C1C | 0.0 |
| CCC1=C(C)N(C)CC=C1 | 12.1 ± 0.7 |
| C=C/C=C(CC)\C(C)=N\C | 24.3 ± 0.7 |
| C/C=C1/[C@@H]2CCN(C)[C@]12C | 38.2 ± 0.7 |

---

| isomer | energy |
|---|---|
| C=C1CNB1CC | 0.0 |
| C=CCN=BCC | 2.2 ± 0.5 |
| C=C(BCC)C=N | 26.4 ± 0.5 |

---

| isomer | energy |
|---|---|
| [SiH3]NC1NCOS1 | 0.0 |
| N=CNCOS[SiH3] | 4.4 ± 0.5 |
| [SiH3]C1NCOSN1 | 20.9 ± 0.5 |
| OCNC([SiH3])N=S | 35.8 ± 2.1 |
| [SiH3]C1[N-]SOC[NH2+]1 | 56.9 ± 0.5 |
| [SiH2-]C1NCOS[NH2+]1 | 68.9 ± 0.6 |

---

| isomer | energy |
|---|---|
| C#COB(C)O | 0.0 |
| C=C1OBCO1 | 15.6 ± 0.4 |
| C#COCBO | 51.8 ± 0.4 |

---

| isomer | energy |
|---|---|
| C=CCSC(=N)N | 0.0 |
| N=C1CC(CS)N1 | 4.4 ± 0.5 |
| NC1=NC(CS)C1 | 4.5 ± 0.5 |
| N[C@@]12C[C@@H](CS1)N2 | 6.5 ± 0.5 |
| C=C(N)SCC=N | 9.0 ± 0.5 |
| NC1=CC(CS)N1 | 19.3 ± 0.5 |

---

| isomer | energy |
|---|---|
| C[C@@H](S)[C@H](Br)NBOCC=S | 0.0 |
| CC(S)C(Br)[NH2+][BH-]1OCC1=S | 35.2 ± 0.8 |
| CO[BH-](C#[S+])NC(Br)C(C)S | 45.2 ± 0.8 |

---

| isomer | energy |
|---|---|
| CC(C)(C=O)C=O | 0.0 |
| C=C(C)C(O)C=O | 7.7 ± 0.3 |
| CC1(C)OC1C=O | 16.6 ± 0.3 |
| C=C(C)O/C=C\O | 20.6 ± 0.3 |
| CC1(C)O/C1=C/O | 36.0 ± 0.3 |
| CC1(C)[OH+]/C1=C/[O-] | 74.1 ± 0.3 |